[1,4] hydrogen shift, calculated (electronic energies, gas phase; closed-shell steps only)

barrier, reaction energy in kJ/mol
CC(F)(P)ON[C]C(=N)O>>CC(F)(P)ON=C=C(N)O  63 ± 3  -34 ± 3
C/C=C(\CO)N(C)C=C=NS>>C/C=C(\CO)N(C)CC#[N+][S-]  150 ± 3  -44 ± 3
C/C(C=O)=C\N=O>>C=C(C=O)/C=[NH+]/[O-]  157 ± 9  -5 ± 9
S=C1OCC=C1S>>[S-]C1=CCOC1=[SH+]  180 ± 9  117 ± 2
CC=C=C=NNC>>C/C=C/[C]/N=N/C  215 ± 2  -12 ± 2
CC1=C(O[SiH3])OCC1>>CC1CC[O+]=C1O[SiH2-]  216 ± 2  137 ± 2
C/C=C1\C[BH2-][O+]=C1C>>CCC1=C(C)OBC1  229 ± 3  -128 ± 2
C=CN(S)CC>>C/C=[N+](/S)[CH-]C  238 ± 2  146 ± 2
C=C1O[BH2-][N+](C(C)NN)=C1C>>CC1=C(C)N(C(C)NN)BO1  249 ± 3  -141 ± 3
C=C(C)/C(N)=C/SC>>C/[S+]=C/C([NH-])=C(C)C  266 ± 3  191 ± 9
C=CC(=C)SCS>>C=C[C-](C)/[S+]=C/S  279 ± 9  117 ± 2
CNN/C(=C(\C)O)C(N)N>>C/N=[NH+]/[C-](C(N)N)C(C)O  358 ± 3  53 ± 3